Loss of carbon dioxide, calculated reaction energy and barrier (gas phase, electronic energies; products apart; closed-shell steps only; machine-learned potential)

reaction energy, barrier in kcal/mol
CC[C@H]1C=C[C@H](CC(=O)O)C=C1>>CC[C@H]1C=C[C@H](C)C=C1.O=C=O  -4.6 ± 0.5  79.1 ± 0.5
O=C(O)[C@H]1C=C[C@@H](CF)C=C1>>FCC1C=CC=CC1.O=C=O  -6.8 ± 0.8  45.5 ± 0.8
O=C(O)C1=CC=CCP1>>C1=CCPC=C1.O=C=O  -2.2 ± 0.6  68.7 ± 0.7
O=C(O)CC1C=CCC=C1>>CC1C=CCC=C1.O=C=O  -4.6 ± 0.4  78.6 ± 0.4
CSC(C)(C#N)OC=O>>CSC(C)=C=N.O=C=O  0.0 ± 0.6  55.8 ± 0.6
O=C(O)[C@H]1C=C[C@@H](CF)C=C1>>FCC1C=CCC=C1.O=C=O  -5.8 ± 0.8  73.4 ± 0.8
CO[C@H]1C=C[C@@H](C(=O)O)C=C1>>COC1C=CC=CC1.O=C=O  -6.2 ± 0.5  46.3 ± 0.5
O=C(O)[C@H]1C=C[C@H](C(F)F)C=C1>>FC(F)C1C=CC=CC1.O=C=O  -6.4 ± 0.8  46.2 ± 0.8
O=C(O)C1C=CCC=C1>>C1=CCCC=C1.O=C=O  -5.6 ± 0.4  45.7 ± 0.4
O=C(O)CCS(=O)(=O)Cl>>CCS(=O)(=O)Cl.O=C=O  -6.6 ± 0.6  77.9 ± 0.6